Isomers by computed energy, eV (electronic energies, gas phase; best shapes found; from a machine-learned potential, ±0.03 eV)

isomer,energy
C=N/C([S-])=C\c1n[n+](C)ns1,0.00
C=N/C([S-])=C(\C#N)[SH+]/N=N/C,1.54
C=NC(=S)C=C=NN(S)N=C,2.27
C=NC(=S)C#CN1N(C)N1S,4.29

isomer,energy
C/N=C(/COC=O)SC,0.00
C/N=C(/CO)SCC=O,0.47
CN/C(=C/O)SCC=O,0.61
CN1OCCS/C1=C\O,1.91
CN1OC=CSC1CO,2.01

isomer,energy
C=C/C=N\C=N,0.00
C#C/C=N/CN,0.98
C=C[CH-][N+]1=NC1,2.33
C=C=C[N-][NH+]=C,2.40
C=C=CN1CN1,2.42

isomer,energy
S=C1C=CC2CN12,0.00
C#CCCN=C=S,0.17
C1=C2CCN=C2S1,0.37
C=C=CC(=S)N=C,0.76
S=C1C=C=CCN1,0.94

isomer,energy
C/C=N/C1=C(F)C(=O)C1=O,0.00
CC=[N+]=C1C(=O)C(F)=C1[O-],0.63
CC1N=C(C(F)=C=O)C1=O,0.80
C/C=N/C(=C=O)C(F)=C=O,0.98

isomer,energy
CCC(=N)NSC,0.00
CC/C(NC)=[NH+]/[S-],0.17
C/C=C(/N)NSC,0.44

isomer,energy
CSC(N)/C=C(/C)C(O)=S,0.00
CS[C@H]1C=C(C)[C@H](O)SN1,0.33
CSC(/C=C(/C)C=O)NS,0.75
CS/C(=C/C(C)=C/O)NS,1.02
CSC(/C=C(/C)C=O)[NH2+][S-],1.37

isomer,energy
COCC1=NCSCC1,0.00
CC/C(COC)=N\C=S,0.47
C=N/C(=C\CS)COC,0.89
C=N/C(=C\OC)CCS,0.90
C=NC(CC=S)COC,0.98

isomer,energy
NC1=NOCC1(F)Cl,0.00
N=C1NOCC1(F)Cl,0.48
N=C=NOCC(F)Cl,1.22

isomer,energy
C[C@H]1CC(=S)C[C@@H]1N,0.00
C[C@H]1CC(S)=C[C@@H]1N,0.11
CCC/C(S)=C\C=N,0.59
C=C(S)CC(C)C=N,0.75
CC(C)C(N)C=C=S,0.94